Calculated reactions, lowest barriers found (gas phase, electronic energies; products apart; closed-shell steps only)

product, reaction energy, barrier (kJ/mol)

**COC(C)OC(S)=C=O**
CO[C@H](C)O[C@@H]1SC1=O	-37 ± 3	175 ± 3
COC(C)OC(=S)C=O	-83 ± 3	182 ± 9
COC(C)[OH+]C([S-])=C=O	+174 ± 3	200 ± 3
CO[C@H]1C[C@@](S)(C=O)O1	-33 ± 3	238 ± 9

**COC(C)SOC(C)(C)N**
CC(C)=N.COC(C)SO	+72 ± 3	158 ± 3
C=C(C)N.COC(C)SO	+88 ± 3	206 ± 3
C=CSOC(C)(C)N.CO	+78 ± 3	287 ± 3
CC(N)=O.COC(C)SC	-63 ± 3	364 ± 3

**FC#CC1(F)CN1**
FC1=C=C(F)NC1	-98 ± 2	212 ± 2
F.FC#CC1=NC1	+74 ± 2	239 ± 2
FC(F)=C=C1CN1	-24 ± 2	243 ± 2
F[C]/C(F)=C1/CN1	+127 ± 2	295 ± 2
N=CC(F)=C=CF	-122 ± 2	325 ± 2
F/C=C1/N2CC12F	+2 ± 2	358 ± 2

**CC[C@H](O)[C@H](C)N**
C/C=C/C(C)N.O	+64 ± 2	306 ± 2
CC/C=C(\C)N.O	+49 ± 2	317 ± 2
CC.CC(N)C=O	+67 ± 2	375 ± 2
CCC=O.CCN	+76 ± 2	420 ± 2
CC=N.CCCO	+99 ± 2	444 ± 2

**O=C=NC1(F)CP(F)O1**
C=C(F)N=C=O.O=PF	+43 ± 3	142 ± 3
O=C=NC(=O)CP(F)F	-87 ± 3	143 ± 3
O=C=NP(F)CC(=O)F	-62 ± 3	192 ± 3
C=PF.O=C=NC(=O)F	+112 ± 3	249 ± 3
N#COP(F)CC(=O)F	+42 ± 3	252 ± 3

**CC(C)=NC(C)(N)C=N**
CC(=N)C=N.CC(C)=N	+42 ± 3	217 ± 3
CC(C)=N[C@]1(C)N[C@H]1N	+50 ± 3	231 ± 3
C=C(C)/N=C(/C)N.C=N	+62 ± 3	263 ± 3